Calculated reactions, lowest barriers found (electronic energies, gas phase; reactants and products apart; closed-shell steps only; machine-learned potential)

reactant: CC(=O)C(C)(CS)C(C)C
product: CC(=[OH+])C(C)(C[S-])C(C)C
barrier: 61 ± 2 kcal/mol
reaction energy: 61 ± 2 kcal/mol

reactant: CC(=O)C(C)(CS)C(C)C
product: C=C(O)C(C)(CS)C(C)C
barrier: 72 ± 1 kcal/mol
reaction energy: 12 ± 1 kcal/mol

reactant: CC(=O)C(C)(CS)C(C)C
product: C/C(=C/S)C(C)C.CC=O
barrier: 81 ± 2 kcal/mol
reaction energy: 26 ± 1 kcal/mol

reactant: CC(=O)C(C)(CS)C(C)C
product: C=S.CC(=O)C(C)C(C)C
barrier: 82 ± 1 kcal/mol
reaction energy: 27 ± 1 kcal/mol

reactant: CC(=O)C(C)(CS)C(C)C
product: CC(=O)CC(C)(S)C(C)C
barrier: 83 ± 1 kcal/mol
reaction energy: 0 ± 1 kcal/mol

reactant: CC(=O)C(C)(CS)C(C)C
product: C=C(CS)C(C)C.CC=O
barrier: 86 ± 1 kcal/mol
reaction energy: 28 ± 1 kcal/mol

* * *

reactant: NCC1=CCC1.[SiH4]
product: [H][H].[SiH3]NCC1=CCC1
barrier: 42 ± 1 kcal/mol
reaction energy: -6 ± 1 kcal/mol

reactant: NCC1=CCC1.[SiH4]
product: NCC1([SiH3])CCC1
barrier: 51 ± 1 kcal/mol
reaction energy: -31 ± 1 kcal/mol

* * *

reactant: OCc1ccccn1
product: O=CC1C=CC=CN1
barrier: 54 ± 1 kcal/mol
reaction energy: 26 ± 1 kcal/mol

reactant: OCc1ccccn1
product: O/C=C1/C=CCC=N1
barrier: 83 ± 1 kcal/mol
reaction energy: 20 ± 1 kcal/mol

reactant: OCc1ccccn1
product: C=O.c1ccncc1
barrier: 109 ± 1 kcal/mol
reaction energy: 23 ± 1 kcal/mol

reactant: OCc1ccccn1
product: OCC1=NC=C=CC1
barrier: 114 ± 1 kcal/mol
reaction energy: 75 ± 1 kcal/mol

* * *

reactant: COc1ccc(-c2cccnc2S(C)=O)cc1
product: [CH2-][S+]1OC2C=C(OC)C=CC2c2cccnc21
barrier: 92 ± 1 kcal/mol
reaction energy: 51 ± 1 kcal/mol

* * *

reactant: Cc1ccccn1
product: C=C1C=CC=CN1
barrier: 72 ± 1 kcal/mol
reaction energy: 22 ± 1 kcal/mol

reactant: Cc1ccccn1
product: Cc1ccc[c-][nH+]1
barrier: 88 ± 1 kcal/mol
reaction energy: 44 ± 1 kcal/mol

reactant: Cc1ccccn1
product: C[C@@]12N=C[C@H]3[C@@H]1[C@H]32
barrier: 97 ± 1 kcal/mol
reaction energy: 65 ± 1 kcal/mol

* * *

reactant: ClC1=CCC1.NO
product: ONC1(Cl)CCC1
barrier: 48 ± 1 kcal/mol
reaction energy: -29 ± 1 kcal/mol

reactant: ClC1=CCC1.NO
product: NO[C@@H]1CC[C@H]1Cl
barrier: 52 ± 1 kcal/mol
reaction energy: -22 ± 1 kcal/mol

* * *

reactant: C=CCc1cccnc1CCl
product: C[C@@H]1Cc2cccnc2[C@@H]1Cl
barrier: 62 ± 2 kcal/mol
reaction energy: -20 ± 1 kcal/mol

reactant: C=CCc1cccnc1CCl
product: ClCc1ncccc1C1CC1
barrier: 73 ± 1 kcal/mol
reaction energy: 5 ± 1 kcal/mol

reactant: C=CCc1cccnc1CCl
product: C[C@@H]1Cc2cccnc2[C@H]1Cl
barrier: 88 ± 1 kcal/mol
reaction energy: -20 ± 1 kcal/mol

reactant: C=CCc1cccnc1CCl
product: C=C/C=C1\CC=CN=C1CCl
barrier: 96 ± 1 kcal/mol
reaction energy: 25 ± 1 kcal/mol

reactant: C=CCc1cccnc1CCl
product: ClC[C@@]12CC=C[C@@H]1C=CC=N2
barrier: 123 ± 1 kcal/mol
reaction energy: 14 ± 1 kcal/mol

* * *

reactant: C#Cc1cccnc1S(C)=O
product: C#Cc1cccnc1[S+]([CH2-])O
barrier: 51 ± 1 kcal/mol
reaction energy: 26 ± 1 kcal/mol

reactant: C#Cc1cccnc1S(C)=O
product: C#CC1=CC2C=N[C-]1[S+](C)O2
barrier: 80 ± 1 kcal/mol
reaction energy: 73 ± 1 kcal/mol